Loss of bromomethane: 8 computed examples (electronic energies, gas phase; products apart; closed-shell steps only)

barrier, reaction energy in kcal/mol
OC(CCl)CBr | CBr.O=CCCl | 95.3 ± 0.4 | +19.2 ± 0.4
OC(S)CBr | CBr.OC=S | 85.6 ± 0.3 | +10.1 ± 0.4
O/C(=N/CBr)OCBr | CBr.O=C(O)/N=C/Br | 70.1 ± 0.6 | +0.1 ± 0.6
COC(Br)(CS)C(=S)Cl | CBr.O=C(CS)C(=S)Cl | 65.6 ± 0.7 | +1.6 ± 0.6
NC(O)CBr | CBr.NC=O | 71.3 ± 0.4 | +1.2 ± 0.3
OC(CBr)c1ccco1 | CBr.O=Cc1ccco1 | 88.9 ± 2.1 | +13.4 ± 0.6
OCCBr | C=O.CBr | 92.9 ± 0.3 | +20.6 ± 0.3
O/C(=N/CBr)OCBr | CBr.O=C(O)/N=C\Br | 67.9 ± 0.6 | -2.4 ± 0.6